Easiest reactions found, calculated (electronic energies, gas phase; reactants and products apart; closed-shell steps only)

C=C1CSP1C.CS/C=C\F

| product | barrier (kcal/mol) | reaction energy (kcal/mol) | kind |
|---|---|---|---|
| CSC(CF)CC1=CSP1C | 36.4 ± 0.8 | -28.3 ± 0.8 | addition |

C=C1CO[C@@H](C)[C@@]1(C)F

| product | barrier (kcal/mol) | reaction energy (kcal/mol) | kind |
|---|---|---|---|
| C=C1COC(C)C1=C.F | 61.3 ± 0.6 | 14.5 ± 0.6 | loss of hydrogen fluoride |
| C=COC/C(C)=C(\C)F | 68.2 ± 0.7 | 15.9 ± 0.7 |  |
| C=CC(C)(F)C(=C)CO | 69.0 ± 0.6 | 13.0 ± 0.7 |  |
| C=C(C)C(C)(F)C(C)=O | 77.4 ± 2.1 | -7.5 ± 0.7 |  |

CSN=C(F)F

| product | barrier (kcal/mol) | reaction energy (kcal/mol) | kind |
|---|---|---|---|
| C=S.N=C(F)F | 67.1 ± 0.4 | 15.3 ± 0.4 |  |
| [CH2-][SH+]N=C(F)F | 76.0 ± 0.4 | 51.3 ± 0.4 | [1,2] hydrogen shift |
| CSF.N#CF | 92.7 ± 2.0 | 37.4 ± 0.4 |  |

CO[C@@H]1COCO[C@H]1C

| product | barrier (kcal/mol) | reaction energy (kcal/mol) | kind |
|---|---|---|---|
| C/C=C(/COCO)OC | 86.0 ± 0.4 | 11.4 ± 0.4 |  |
| CCC(COC=O)OC | 91.7 ± 2.0 | -12.2 ± 0.4 |  |